Computed reactions, easiest found (gas phase, no zero-point energy; products apart, ions in contact)

reaction, reaction energy, barrier (kcal/mol)
N#CC1=NCCC1Br>>Br.N#CC1=CCC=N1  14.6 ± 0.6  44.4 ± 0.6
N#CC1=NCCC1Br>>Br.N#CC1=NCC=C1  14.2 ± 0.6  54.2 ± 0.6
N#CC1=NCCC1Br>>[C-]#[N+]C1=NCCC1Br  19.5 ± 0.6  58.4 ± 0.6
N#CC1=NCCC1Br>>N#CC1=NCC(Br)C1  -0.6 ± 0.6  72.7 ± 0.6
N#CC1=NCCC1Br>>C=N/C(C#N)=C\CBr  16.4 ± 0.6  76.9 ± 2.2
N#CC1=NCCC1Br>>N=C=C1N=CCC1Br  22.8 ± 0.6  103.5 ± 0.6
NC(Cl)(Br)N=C=O>>N/C(Cl)=N/C(=O)Br  -6.3 ± 0.5  14.4 ± 0.5
NC(Cl)(Br)N=C=O>>N/C(Br)=N/C(=O)Cl  -6.0 ± 0.5  18.0 ± 0.5
NC(Cl)(Br)N=C=O>>Br.N=C(Cl)N=C=O  8.0 ± 0.6  22.7 ± 0.5
NC(Cl)(Br)N=C=O>>N#CO.N=C(Cl)Br  36.2 ± 0.5  41.8 ± 0.5
NC(Cl)(Br)N=C=O>>NC(=O)/N=C(/Cl)Br  -3.7 ± 0.5  44.2 ± 0.5
C[Si](C)(CCO)[Cl+]CO>>C=[OH+].C[Si](C)(Cl)CCO  -7.2 ± 0.6  8.0 ± 0.6
CCC1NCS1>>CC/C=[NH+]\C[S-]  17.4 ± 0.5  30.1 ± 0.5
C/C=C1\OCOC1(Cl)Br>>CC(Br)C1=C(Cl)OCO1  2.6 ± 0.6  33.1 ± 0.6
C/C=C1\OCOC1(Cl)Br>>Br.C=CC1=C(Cl)OCO1  21.6 ± 0.7  39.4 ± 0.7
C/C=C1\OCOC1(Cl)Br>>CC(Cl)C1=C(Br)OCO1  4.1 ± 0.6  39.8 ± 0.6
C/C=C1\OCOC1(Cl)Br>>C=CC1=C(Br)OCO1.Cl  20.5 ± 0.6  45.3 ± 0.6
C/C=C1\OCOC1(Cl)Br>>C[C@@H]1[C@]2(Br)OCO[C@]12Cl  15.9 ± 0.6  51.2 ± 0.8
C#CC=C1CCC1>>C=C=CC1=CCC1  0.1 ± 0.3  48.5 ± 0.4
C#CC=C1CCC1>>C#C[C@H]1[C@H]2CC[C@@H]12  9.6 ± 0.3  70.2 ± 2.0
C#CC=C1CCC1>>C=C=C[C@]12C[C@H]1C2  19.2 ± 0.3  84.3 ± 0.3
CC[C@@H](Cl)[C@]1(O)O[C@]1(S)Br>>CC[C@@H](Cl)[C@@](O)(Br)C(=O)S  -24.1 ± 0.7  20.2 ± 0.7
CC[C@@H](Cl)[C@]1(O)O[C@]1(S)Br>>CC[C@@H](Cl)C(=O)[C@@](O)(S)Br  -15.0 ± 0.7  30.0 ± 0.7
CC[C@@H](Cl)[C@]1(O)O[C@]1(S)Br>>CCC(Cl)C(O)(O)C(=S)Br  -14.5 ± 0.7  39.3 ± 0.7
CC[C@@H](Cl)[C@]1(O)O[C@]1(S)Br>>C/C=C/[C@]1(O)O[C@]1(S)Br.Cl  19.0 ± 0.7  54.8 ± 0.7
OC1=CCC2CC=C12>>C=CC1=CCC=C1O  -27.8 ± 0.3  23.6 ± 0.3
OC1=CCC2CC=C12>>OC1=C2C=CC2CC1  2.6 ± 0.3  53.6 ± 0.4
OC1=CCC2CC=C12>>OC1=C2CCC2C=C1  -8.3 ± 0.3  55.5 ± 0.3
OC1=CCC2CC=C12>>O=C1CCC2CC=C12  -13.0 ± 0.3  63.7 ± 0.4
OC1=CCC2CC=C12>>O=C=CCC1C=CC1  -1.3 ± 0.3  79.0 ± 0.3